Computed reactions, easiest found (gas phase, electronic energies; ±1.8 kJ/mol)

# C/C=C(/F)N=O
1. CC1ON=C1F; barrier 166 kJ/mol, ΔE = -10 kJ/mol  (ring closure (ring of 4))
2. C=C/C(F)=[NH+]/[O-]; barrier 171 kJ/mol, ΔE = -10 kJ/mol  ([1,4] hydrogen shift)
3. FC1=NOCC1; barrier 250 kJ/mol, ΔE = -89 kJ/mol